Lowest calculated barriers found (gas phase, electronic energies; products apart; closed-shell steps only)

C#CC[C@H]1C=CCC[C@@H]1O

| product | reaction energy (kcal/mol) | barrier (kcal/mol) |
|---|---|---|
| C1=C[C@@H]2CC=CO[C@H]2CC1 | -28.0 ± 0.4 | 78.5 ± 0.4 |
| C=C=C.OC1C=C=CCC1 | 66.1 ± 0.4 | 81.0 ± 0.5 |
| C#CCC/C=C\CCC=O | 14.5 ± 0.4 | 92.8 ± 0.4 |

---

C[Si](C)(C)[C@H]1C=CCC[C@H]1[N+](=O)[O-]

| product | reaction energy (kcal/mol) | barrier (kcal/mol) |
|---|---|---|
| C1=CCCC=C1.C[Si](C)(C)ON=O | -4.2 ± 0.9 | 45.0 ± 0.9 |

---

CC(C)C1C=CCCC1

| product | reaction energy (kcal/mol) | barrier (kcal/mol) |
|---|---|---|
| C1=CCCCC1.C=CC | 24.6 ± 0.4 | 64.2 ± 0.4 |
| C=C.C=C/C=C/C(C)C | 42.4 ± 0.4 | 65.5 ± 0.4 |
| C=CCC(C=C)C(C)C | 23.3 ± 0.4 | 98.6 ± 0.4 |
| CC(C)[C@H]1C=C[C@@H](C)C1 | 2.2 ± 0.4 | 141.5 ± 0.6 |

---

CP(C)[C@H]1CCC=C[C@@H]1N

| product | reaction energy (kcal/mol) | barrier (kcal/mol) |
|---|---|---|
| CP(C)[C@H]1CCC[C@@H]2N[C@H]12 | 11.0 ± 0.7 | 79.2 ± 0.7 |
| C=CCC(N)C(=C)P(C)C | 22.6 ± 0.7 | 85.0 ± 0.7 |
| CP(C)CCC/C=C\C=N | 14.6 ± 0.7 | 103.3 ± 0.7 |

---

F[C@H]1C=CCC[C@H]1[SiH3]

| product | reaction energy (kcal/mol) | barrier (kcal/mol) |
|---|---|---|
| C1=CCCC=C1.F[SiH3] | -20.4 ± 0.6 | 28.7 ± 0.6 |
| F[C@H]1C[C@@H]2CC[C@H]1[SiH2]2 | -9.8 ± 0.6 | 62.8 ± 2.1 |
| F[C@@H]1[C@H]2CCC[C@@H]1[SiH2]2 | 5.5 ± 0.6 | 70.4 ± 0.6 |

---

NC(=O)[C@H]1CCC=C[C@@H]1c1cccs1

| product | reaction energy (kcal/mol) | barrier (kcal/mol) |
|---|---|---|
| O=C1N[C@]2(CC=CS2)[C@H]2C=CCC[C@H]12 | 11.1 ± 1.0 | 74.1 ± 1.0 |
| C1=CC(c2cccs2)CCC1.N=C=O | 18.5 ± 1.0 | 93.1 ± 1.0 |